Computed activation energies (gas phase, no zero-point energy; ±0.6 kcal/mol)

From C=C1CCC2=C1N=NC2
→ C=C1CCC2C=NN=C12: barrier 28.3 kcal/mol
→ C=C1CCc2c[nH]nc21: barrier 28.7 kcal/mol
→ CC1=C2N=NCC2=CC1: barrier 75.0 kcal/mol
→ C=C1CC=C2CNN=C12: barrier 94.5 kcal/mol